Computed reactant, transition state and product (gas phase, no zero-point energy; ±3 kJ/mol)

C=C1C=C(C)OCC1[SiH3] → C=CC(=C)/C=C(/C)O[SiH3]

21
reactant, positions in Å
C -0.00 -2.14 -1.52
C -0.01 -0.97 -0.88
C 1.21 -0.30 -0.44
C 1.19 0.89 0.20
C 2.37 1.56 0.80
O 0.05 1.61 0.39
C -1.02 1.24 -0.49
C -1.27 -0.26 -0.46
Si -1.79 -0.86 1.26
H -0.93 -2.63 -1.81
H 0.92 -2.64 -1.76
H 2.16 -0.79 -0.58
H 3.27 0.97 0.66
H 2.51 2.55 0.36
H 2.21 1.70 1.87
H -0.74 1.55 -1.50
H -1.88 1.81 -0.16
H -2.08 -0.50 -1.15
H -0.64 -0.89 2.18
H -2.34 -2.23 1.13
H -2.83 0.03 1.80

21
transition state, 215 kJ/mol above the reactant
C -0.00 -2.20 -1.69
C -0.06 -1.01 -1.08
C 1.13 -0.36 -0.51
C 1.05 0.63 0.39
C 2.21 1.31 1.03
O -0.17 1.12 0.81
C -1.19 1.13 -0.82
C -1.32 -0.27 -0.83
Si -1.36 -0.24 1.33
H -0.89 -2.68 -2.06
H 0.94 -2.72 -1.81
H 2.11 -0.73 -0.80
H 3.15 0.92 0.66
H 2.17 2.38 0.84
H 2.17 1.18 2.11
H -0.36 1.64 -1.28
H -2.07 1.74 -0.63
H -2.27 -0.71 -1.11
H -0.43 -0.55 2.44
H -2.02 -1.58 1.22
H -2.43 0.69 1.71

21
product, -21 kJ/mol relative to the reactant
C -0.09 -2.18 -1.67
C -0.17 -0.91 -1.22
C 1.01 -0.31 -0.57
C 1.07 0.50 0.49
C 2.34 1.06 1.05
O -0.03 0.94 1.17
C -1.56 1.17 -1.36
C -1.40 -0.15 -1.47
Si -1.05 0.00 2.06
H -0.94 -2.64 -2.16
H 0.80 -2.76 -1.55
H 1.97 -0.60 -0.99
H 3.20 0.71 0.48
H 2.31 2.15 1.01
H 2.45 0.77 2.09
H -0.76 1.82 -1.03
H -2.51 1.63 -1.62
H -2.24 -0.75 -1.82
H -0.37 -0.41 3.31
H -1.47 -1.21 1.34
H -2.20 0.86 2.38

Bond lengths, start to saddle to product (Å; atoms in order): O6–C7 1.43, 1.92, 2.97; C8–Si9 1.89, 2.16, 3.56; O6–Si9 3.20, 1.88, 1.65


CC(C)=C(CCl)/C(C)=C/NN → C=C(C)/C(CCl)=C(/C)CNN ([1,5] hydrogen shift)

26
reactant, positions in Å
C -2.03 -0.96 -0.32
C -0.68 -0.35 -0.53
C 0.22 -0.80 -1.41
N 0.06 -1.86 -2.31
N 1.28 -2.51 -2.63
C -0.37 0.86 0.27
C -1.30 2.02 0.04
Cl -2.54 2.20 1.34
C 0.64 0.95 1.16
C 1.56 -0.20 1.47
C 0.95 2.18 1.96
H -2.13 -1.34 0.70
H -2.24 -1.77 -1.01
H -2.83 -0.22 -0.46
H 1.18 -0.30 -1.53
H -0.68 -2.50 -2.04
H 1.46 -3.27 -1.99
H 1.19 -2.88 -3.56
H -1.86 1.90 -0.88
H -0.78 2.98 0.01
H 1.68 -0.30 2.55
H 2.56 -0.02 1.06
H 1.20 -1.14 1.06
H 0.34 3.04 1.70
H 0.79 1.97 3.02
H 2.00 2.45 1.85

26
transition state, 162 kJ/mol above the reactant
C -1.90 -0.38 -1.27
C -0.51 -0.07 -0.78
C 0.46 -1.12 -0.87
N -0.01 -2.41 -1.23
N 1.05 -3.35 -1.24
C -0.26 1.09 -0.04
C -1.29 2.18 -0.02
Cl -2.68 1.83 1.09
C 0.81 1.17 0.87
C 1.86 0.23 0.80
C 0.72 2.06 2.08
H -2.48 -0.92 -0.51
H -1.86 -1.01 -2.16
H -2.47 0.52 -1.50
H 1.38 -0.92 -1.40
H -0.77 -2.70 -0.63
H 1.22 -3.73 -0.32
H 0.79 -4.11 -1.85
H -1.73 2.35 -0.99
H -0.87 3.12 0.33
H 2.47 0.13 1.70
H 2.46 0.17 -0.10
H 1.13 -0.89 0.33
H -0.30 2.31 2.36
H 1.19 1.56 2.93
H 1.27 2.99 1.92

26
product, 22 kJ/mol relative to the reactant
C -1.49 -0.03 -1.89
C -0.37 -0.01 -0.89
C 0.40 -1.30 -0.80
N -0.52 -2.41 -0.57
N 0.24 -3.61 -0.46
C -0.11 1.05 -0.10
C -0.93 2.31 -0.18
Cl -2.51 2.15 0.68
C 0.97 1.11 0.91
C 2.26 1.00 0.57
C 0.54 1.34 2.33
H -2.29 -0.68 -1.55
H -1.13 -0.46 -2.83
H -1.91 0.95 -2.09
H 0.90 -1.49 -1.76
H -1.03 -2.23 0.29
H 0.60 -3.74 0.48
H -0.37 -4.39 -0.66
H -1.18 2.58 -1.20
H -0.42 3.14 0.29
H 3.04 1.06 1.33
H 2.56 0.85 -0.45
H 1.17 -1.24 -0.03
H -0.07 0.51 2.69
H 1.41 1.44 2.99
H -0.07 2.24 2.42

Changing bonds at start, saddle and product (Å; atoms numbered as listed): C10–H23 1.09, 1.42, 2.56; C3–H23 2.68, 1.39, 1.09


CC1=CP2C[C@@H]2[C@H]1C → CC1=C(C)CCP=C1

19
reactant, positions in Å
C -0.90 1.10 -1.75
C -0.13 0.71 -0.52
C 0.63 1.54 0.21
P 1.46 0.79 1.64
C 2.28 -0.56 0.66
C 0.87 -0.87 1.03
C -0.22 -0.71 -0.01
C -1.59 -0.99 0.58
H -1.97 0.97 -1.60
H -0.72 2.14 -2.01
H -0.61 0.48 -2.60
H 0.72 2.60 -0.03
H 3.06 -1.11 1.18
H 2.49 -0.33 -0.38
H 0.72 -1.65 1.77
H -0.04 -1.40 -0.84
H -1.80 -0.29 1.39
H -1.64 -2.01 0.98
H -2.38 -0.90 -0.17

19
transition state, 224 kJ/mol above the reactant
C -0.99 1.29 -1.52
C -0.07 0.75 -0.47
C 0.78 1.58 0.26
P 1.95 1.10 1.45
C 2.20 -0.58 0.71
C 0.82 -1.09 0.90
C -0.25 -0.56 0.07
C -1.63 -1.13 0.24
H -2.04 1.16 -1.25
H -0.82 2.36 -1.66
H -0.84 0.80 -2.48
H 0.63 2.65 0.15
H 2.93 -1.18 1.25
H 2.47 -0.50 -0.34
H 0.58 -1.80 1.68
H 0.47 -1.55 -0.32
H -2.19 -0.52 0.95
H -1.59 -2.15 0.61
H -2.18 -1.13 -0.70

19
product, 4 kJ/mol relative to the reactant
C -1.30 1.54 -0.97
C -0.23 0.84 -0.17
C 0.79 1.65 0.47
P 2.28 1.16 1.07
C 2.17 -0.64 0.64
C 0.77 -1.20 0.84
C -0.26 -0.50 -0.00
C -1.38 -1.33 -0.57
H -2.29 1.39 -0.52
H -1.11 2.61 -1.02
H -1.35 1.17 -1.99
H 0.57 2.72 0.54
H 2.89 -1.18 1.25
H 2.48 -0.75 -0.40
H 0.49 -1.09 1.90
H 0.77 -2.26 0.62
H -2.34 -1.08 -0.09
H -1.20 -2.39 -0.44
H -1.52 -1.14 -1.64

Bond lengths, start to saddle to product (Å; atoms in order): P4–C6 1.86, 2.52, 2.80; C7–H16 1.10, 1.29, 2.13; C6–H16 2.15, 1.35, 1.09